Lowest calculated barriers found (gas phase, electronic energies; relative to separate molecules; machine-learned potential, ±0.9 kcal/mol)

From COc1ccc(CCl)cc1.O=CO
- COC1(OC=O)C=CC(CCl)=CC1: barrier 42.3 kcal/mol, ΔE +18.0 kcal/mol  (addition)
- COC1=CC=C(CCl)C(OC=O)C1: barrier 46.4 kcal/mol, ΔE +14.5 kcal/mol  (addition)
- CO[C@]1(OC=O)C=C[C@H](CCl)C=C1: barrier 47.0 kcal/mol, ΔE +21.4 kcal/mol  (addition)
- COC1=CC=C(CCl)CC1OC=O: barrier 51.0 kcal/mol, ΔE +14.4 kcal/mol  (addition)
- COC1=C[C@@H]2O[C@H](O)[C@H]1C=C2CCl: barrier 51.6 kcal/mol, ΔE +32.3 kcal/mol  ([4+2] cycloaddition)
- COC1=CCC(CCl)(OC=O)C=C1: barrier 52.3 kcal/mol, ΔE +17.8 kcal/mol  (addition)
- COC1=CC(C(O)O)/C(=C\Cl)C=C1: barrier 56.8 kcal/mol, ΔE +25.2 kcal/mol  (addition)
- COC1=CCC(CCl)=CC1C(=O)O: barrier 59.4 kcal/mol, ΔE +3.7 kcal/mol  (addition)